Computed reactions, easiest found (electronic energies, gas phase; products apart; machine-learned potential, ±0.5 kcal/mol)

CO[C@H](O)[C@@H](C)F

| product | barrier (kcal/mol) | reaction energy (kcal/mol) | kind |
|---|---|---|---|
| CC(F)C=O.CO | 45.4 | 17.1 | loss of methanol |
| CCF.COC=O | 88.3 | 3.0 |  |